Calculated reaction path (gas phase, no zero-point energy; machine-learned potential, ±0.6 kcal/mol)

C=C1CCCC(Cl)=N1 → CC1=NC(Cl)=CCC1 ([1,5] hydrogen shift)

16
reactant, positions in Å
C -1.412 -1.917 -0.052
C -0.924 -0.678 -0.137
C 0.017 -0.191 -1.200
C 1.256 0.497 -0.596
C 1.080 0.803 0.902
C -0.364 1.018 1.238
Cl -0.720 2.288 2.370
N -1.314 0.307 0.804
H -2.112 -2.180 0.726
H -1.110 -2.673 -0.760
H -0.531 0.528 -1.811
H 0.299 -1.018 -1.848
H 1.453 1.426 -1.129
H 2.134 -0.133 -0.718
H 1.681 1.652 1.214
H 1.400 -0.060 1.491

16
transition state, 58.5 kcal/mol above the reactant
C -1.738 0.539 -0.200
C -1.003 -0.658 -0.244
C 0.124 -0.717 -1.224
C 1.179 0.291 -0.659
C 0.901 0.543 0.805
C 0.319 -0.555 1.489
Cl 0.748 -0.906 3.130
N -0.750 -1.136 1.004
H -2.466 0.651 0.594
H -1.945 1.070 -1.120
H -0.190 -0.442 -2.228
H 0.542 -1.720 -1.240
H 1.191 1.228 -1.215
H 2.153 -0.184 -0.776
H 1.538 1.223 1.350
H -0.624 1.056 0.365

16
product, -3.0 kcal/mol relative to the reactant
C -2.277 0.174 -0.511
C -0.887 -0.049 -0.016
C 0.235 -0.112 -1.022
C 1.509 0.479 -0.438
C 1.715 -0.072 0.943
C 0.634 -0.413 1.650
Cl 0.769 -1.076 3.241
N -0.690 -0.212 1.240
H -2.983 0.121 0.311
H -2.529 -0.580 -1.261
H -0.059 0.389 -1.944
H 0.396 -1.169 -1.265
H 1.436 1.571 -0.395
H 2.361 0.244 -1.074
H 2.703 -0.159 1.370
H -2.354 1.145 -1.000

Changing bonds at start, saddle and product (Å; atoms numbered as listed): C5–H16 1.09, 1.67, 4.67; C1–H16 3.71, 1.35, 1.09